Lowest calculated barriers found (gas phase, no zero-point energy; reactants and products apart; closed-shell steps only)

reactant: C[C@@H]1SC=C=N[C@]1(C)N=O
product: C/C(=N\[O-])C(C)/[S+]=C\C#N
reaction energy: -50 ± 9 kJ/mol
barrier: 52 ± 9 kJ/mol

reactant: C[C@@H]1SC=C=N[C@]1(C)N=O
product: C#C/N=C(/C)N=O.CC=S
reaction energy: 113 ± 9 kJ/mol
barrier: 154 ± 9 kJ/mol

reactant: OCBCC(O)O
product: O.O=CCBCO
reaction energy: 37 ± 2 kJ/mol
barrier: 194 ± 2 kJ/mol

reactant: OCBCC(O)O
product: O.O/C=C/BCO
reaction energy: 33 ± 2 kJ/mol
barrier: 220 ± 2 kJ/mol

reactant: OCBCC(O)O
product: O.O/C=C\BCO
reaction energy: 36 ± 2 kJ/mol
barrier: 239 ± 2 kJ/mol

reactant: OCBCC(O)O
product: CBCO.O=CO
reaction energy: -5 ± 2 kJ/mol
barrier: 271 ± 2 kJ/mol

reactant: [O-]/[O+]=C/c1ccc(C(F)(F)F)cc1
product: FC(F)(F)c1ccc(C2OO2)cc1
reaction energy: -94 ± 4 kJ/mol
barrier: 69 ± 4 kJ/mol

reactant: CC(C)N(N)CS
product: CC(C)[NH+](N)C[S-]
reaction energy: 69 ± 2 kJ/mol
barrier: 122 ± 2 kJ/mol

reactant: CC(C)N(N)CS
product: CC(C)N([NH3+])[CH-]S
reaction energy: 270 ± 2 kJ/mol
barrier: 274 ± 2 kJ/mol

reactant: CC(C)N(N)CS
product: CC(C)/N=C/S.N
reaction energy: -60 ± 2 kJ/mol
barrier: 283 ± 2 kJ/mol

reactant: CC(C)N(N)CS
product: CC(C)[NH+](N)[CH-]S
reaction energy: 209 ± 2 kJ/mol
barrier: 326 ± 2 kJ/mol

reactant: CC(C)N(N)CS
product: C=S.CC(C)NN
reaction energy: 101 ± 2 kJ/mol
barrier: 366 ± 2 kJ/mol

reactant: C#C/C(F)=C\C.F[C@@H]1S[C@H]2C[C@@H]12
product: C=C=C(F)[C@H](C)[C@]12C[C@H]1[C@H](F)S2
reaction energy: -106 ± 4 kJ/mol
barrier: 264 ± 4 kJ/mol

reactant: C#C/C(F)=C\C.F[C@@H]1S[C@H]2C[C@@H]12
product: C=C=C(F)[C@H](C)[C@@]12C[C@@H]1S[C@H]2F
reaction energy: -95 ± 4 kJ/mol
barrier: 274 ± 4 kJ/mol

reactant: C#C/C(F)=C\C.F[C@@H]1S[C@H]2C[C@@H]12
product: C=C=C(F)[C@@H](C)[C@@]12C[C@@H]1S[C@H]2F
reaction energy: -95 ± 4 kJ/mol
barrier: 278 ± 4 kJ/mol

reactant: C#C/C(F)=C\C.F[C@@H]1S[C@H]2C[C@@H]12
product: C=C(/C(F)=C\C)[C@@]12C[C@@H]1S[C@H]2F
reaction energy: -168 ± 4 kJ/mol
barrier: 346 ± 4 kJ/mol

reactant: CC(=O)C1CCC=C1S
product: C[C@]1(O)[C@@H]2CC[C@H]1C2=S
reaction energy: 102 ± 3 kJ/mol
barrier: 168 ± 3 kJ/mol

reactant: CC(=O)C1CCC=C1S
product: C[C@@]1(O)SC2=CCC[C@@H]21
reaction energy: 74 ± 3 kJ/mol
barrier: 177 ± 3 kJ/mol

reactant: CC(=O)C1CCC=C1S
product: C[C@@]1(O)[C@@H]2CC=C[C@@]21S
reaction energy: 86 ± 3 kJ/mol
barrier: 212 ± 3 kJ/mol

reactant: CC(=O)C1CCC=C1S
product: CC(=O)C1CCCC1=S
reaction energy: -12 ± 3 kJ/mol
barrier: 213 ± 3 kJ/mol

reactant: CC(=O)C1CCC=C1S
product: C=C=O.SC1=CCCC1
reaction energy: 122 ± 3 kJ/mol
barrier: 283 ± 3 kJ/mol

reactant: CC(=O)C1CCC=C1S
product: C/C(O)=C1\CCC=C1S
reaction energy: 25 ± 3 kJ/mol
barrier: 288 ± 3 kJ/mol

reactant: CC(=O)C1CCC=C1S
product: CC(=O)CCCC=C=S
reaction energy: 79 ± 3 kJ/mol
barrier: 301 ± 3 kJ/mol